[1,5] hydrogen shift, calculated barrier and reaction energy (electronic energies, gas phase; closed-shell steps only; machine-learned potential)

barrier, reaction energy in kcal/mol
- C=C=C/C=C(\C)C(C)(F)CBr → C=C/C=C\C(=C)C(C)(F)CBr: 30.7 ± 0.8, -11.4 ± 0.8
- C=C(C)[BH2-]OC1=CC[NH+]=C1 → C=C(C)[BH2-]OC1=C[NH+]=CC1: 28.9 ± 0.7, +0.3 ± 0.7
- C=C(O)/N=C(\N)F → C/C(O)=N\C(=N)F: 21.3 ± 0.5, -8.7 ± 0.5
- CCC/C(C)=C/C(=S)Cl → CC/C=C(C)\C=C(/S)Cl: 49.5 ± 0.7, +5.9 ± 0.6
- CCC/C(C=S)=N/C(F)S → CCCC(=C/S)/N=C(/F)S: 24.6 ± 0.7, -11.5 ± 0.7
- C=C1CC(O)=C1Cl → CC1=C(Cl)C(=O)C1: 74.2 ± 0.6, -14.7 ± 0.5
- C/N=C\C#CC(=O)OC → CN=C=C=C=C(O)OC: 67.2 ± 0.6, +38.6 ± 0.6
- CC1=C(N)N=NC1 → C=C1CNN=C1N: 81.7 ± 0.5, +1.0 ± 0.5
- C/N=C(/Br)C#CCC=N → C=NC(Br)=C=CCC=N: 44.4 ± 0.6, +2.8 ± 0.6
- CCc1cccc(C)c1 → CCC1=C=C(C)CC=C1: 106.9 ± 0.4, +73.9 ± 0.4